Lowest calculated barriers found (gas phase, no zero-point energy; products apart; ±1.4 kJ/mol)

**C=C/C=C(\C)C(C)O**
  C=C(/C=C\C)C(C)O   barrier 173 kJ/mol   ΔE 10 kJ/mol  ([1,5] hydrogen shift)
  C=C/C=C(\C)C=C.O   barrier 281 kJ/mol   ΔE 39 kJ/mol  (loss of water)
  C/C=C\C(C)=C(/C)O   barrier 289 kJ/mol   ΔE -13 kJ/mol  ([1,5] hydrogen shift)
  C=CC[C@@]1(C)O[C@H]1C   barrier 299 kJ/mol   ΔE 46 kJ/mol
  C/C=C/[C@@]1(C)O[C@H]1C   barrier 338 kJ/mol   ΔE 33 kJ/mol